[1,3] shift of a group: 9 computed examples (electronic energies, gas phase; closed-shell steps only; from a machine-learned potential)

barrier in kcal/mol
O=C1C=C2CCP1C2=O | O=C=C1CCP2C(=O)C12 | 20 ± 1
C=C(C)N=C=C=COC=O | C=C(C)N=C=C(C=O)C=O | 29 ± 1
N[C@@H]1C=C(F)O[C@]12CCO2 | N[C@@H]1[C@@H](C(=O)F)[C@]12CCO2 | 38 ± 1
C/C=C1\CC1(C)C(C)C | C=C1[C@@H](C)[C@@]1(C)C(C)C | 42 ± 2
OC1C=CN(O)C1 | O[C@@H]1C=NC[C@@H]1O | 43 ± 1
CC/C(=C/N)CSC | C=C(CC)C(N)SC | 47 ± 1
CP(C)C1C=C1Cl | CP(C)C1(Cl)C=C1 | 70 ± 1
CCCSC[N+](=O)[O-] | CCCS(=O)CN=O | 88 ± 2
C=CCSCS(C)(=O)=O | C=CCSOS(=C)(C)=O | 98 ± 1